Partners for N#CC1=CC(=O)OC1=O: lowest computed barriers found (gas phase, no zero-point energy; relative to separate molecules; machine-learned potential, ±0.04 eV)

barrier and reaction energy in eV
cyclopentadiene → N#C[C@]12C(=O)OC(=O)[C@H]1[C@H]1C=C[C@@H]2C1   0.14   -1.37
nitrone → CN1COC2(OC(=O)C=C2C#N)O1   0.18   -0.69
1,3-butadiene → N#C[C@]12CC=CC[C@H]1C(=O)OC2=O   0.42   -1.90
ammonia → N#CC1=C([O-])OC(=O)C1[NH3+]   0.50   0.42
phosphaethene → O=C1OC(=O)C2CPN=C=C12   0.79   -0.49
methanethiol → CSC(C(=O)O)C(=C=O)C#N   1.00   -0.09
hydrogen chloride → N#CC1=CC(O)(Cl)OC1=O   1.13   0.00
aniline → N#C[C@]1([C@H]2C=CC=CC2=N)CC(=O)OC1=O   1.55   0.09